Calculated reactions, lowest barriers found (gas phase, electronic energies; products apart; closed-shell steps only)

Reactions of C/N=C(\CS)c1ccc(Cl)cc1

| product | reaction energy (kJ/mol) | barrier (kJ/mol) |
|---|---|---|
| C=NC(=C)c1ccc(Cl)cc1.S | 83 ± 4 | 242 ± 4 |
| C/N=C1\CSC12C=CC(Cl)=CC2 | 117 ± 4 | 263 ± 9 |
| C/N=C1/CS1.Clc1ccccc1 | 111 ± 4 | 299 ± 4 |
| C/N=C(\SC)c1ccc(Cl)cc1 | -10 ± 4 | 351 ± 9 |

* * *

Reactions of C=CC/C(CC)=N\C

| product | reaction energy (kJ/mol) | barrier (kJ/mol) |
|---|---|---|
| C=N[C@@]1(CC)C[C@H]1C | 28 ± 2 | 174 ± 2 |
| CC/C(=N/C)C1CC1 | 26 ± 2 | 294 ± 2 |
| C=CC.CC=C=NC | 126 ± 2 | 297 ± 2 |
| C#C.C=C(CC)NC | 166 ± 2 | 314 ± 2 |
| C/N=C1/CCC(C)C1 | -82 ± 2 | 383 ± 2 |
| C/N=C1\CCCC1C | -83 ± 2 | 446 ± 3 |

* * *

Reactions of C/N=C(/CC(C)(C)C)C(=O)O

| product | reaction energy (kJ/mol) | barrier (kJ/mol) |
|---|---|---|
| C=NC(CC(C)(C)C)=C(O)O | 63 ± 3 | 187 ± 3 |
| C=NC(=C=O)CC(C)(C)C.O | 162 ± 3 | 299 ± 3 |
| C/N=C/CC(C)(C)C.O=C=O | -36 ± 3 | 309 ± 3 |